Addition: 6 computed examples (gas phase, electronic energies; relative to the pair in contact; from a machine-learned potential)

(barrier; kcal/mol)
C=CB(O)O.C=[O+]C | C/[O+]=C\C(C)B(O)O | 8.0 ± 0.6
C=Cc1ccc(Cl)cc1.[OH-] | [CH2-]C(O)c1ccc(Cl)cc1 | 16.9 ± 0.7
C=CF.C=[O+]C | C=[O+]CC(C)F | 15.2 ± 0.4
C=CN.[CH2-]C#N | N#CCC[CH-]N | 31.3 ± 0.4
C=C.C=[OH+] | CCC=[OH+] | 4.6 ± 0.2
C=CCC=C.C=[NH2+] | C=CCCC[NH+]=C | 36.7 ± 0.5